Computed reactions, easiest found (gas phase, electronic energies; reactants and products apart; closed-shell steps only; machine-learned potential)

reactant: CNO[Si@@H](C(=O)F)[C@H](C)N
product: CNO[Si@@H](F)[C@H](C)N.[C-]#[O+]
reaction energy: -1.41 ± 0.03 eV
barrier: 0.78 ± 0.03 eV

reactant: CNO[Si@@H](C(=O)F)[C@H](C)N
product: CN[Si@H](O[C@H](C)N)C(=O)F
reaction energy: -2.47 ± 0.03 eV
barrier: 1.90 ± 0.09 eV

reactant: CNO[Si@@H](C(=O)F)[C@H](C)N
product: CN[Si@@H](OC(=O)F)[C@H](C)N
reaction energy: -2.94 ± 0.03 eV
barrier: 1.98 ± 0.09 eV

reactant: CNO[Si@@H](C(=O)F)[C@H](C)N
product: CN[Si@@](O)(C(=O)F)[C@H](C)N
reaction energy: -2.95 ± 0.03 eV
barrier: 2.26 ± 0.03 eV

reactant: CNO[Si@@H](C(=O)F)[C@H](C)N
product: C=N.C[C@H](N)[Si@@H](O)C(=O)F
reaction energy: -0.88 ± 0.03 eV
barrier: 2.51 ± 0.03 eV

reactant: CCOC=S.CN[SiH](C)N
product: CCOCS[Si](C)(N)NC
reaction energy: -1.43 ± 0.03 eV
barrier: 1.22 ± 0.03 eV

reactant: CCOC=S.CN[SiH](C)N
product: CCO[C@@H](S)[Si@@](C)(N)NC
reaction energy: -0.69 ± 0.03 eV
barrier: 2.06 ± 0.03 eV

reactant: CCOC=S.CN[SiH](C)N
product: CC.CN[Si](C)(N)SC=O
reaction energy: -1.61 ± 0.03 eV
barrier: 2.78 ± 0.03 eV

reactant: CNCC#COCS
product: C=S.CNCC=C=O
reaction energy: -0.56 ± 0.02 eV
barrier: 1.08 ± 0.02 eV

reactant: CNCC#COCS
product: C=S.CNCC#CO
reaction energy: +0.77 ± 0.02 eV
barrier: 2.16 ± 0.02 eV

reactant: S=C1CC(Cl)CCC=N1
product: Cl[C@@H]1CCCN=C2S[C@H]21
reaction energy: +0.63 ± 0.03 eV
barrier: 2.49 ± 0.03 eV

reactant: S=C1CC(Cl)CCC=N1
product: SC1=CC(Cl)CCC=N1
reaction energy: +0.38 ± 0.03 eV
barrier: 2.55 ± 0.03 eV

reactant: S=C1CC(Cl)CCC=N1
product: Cl.S=C1CC=CCC=N1
reaction energy: +0.86 ± 0.03 eV
barrier: 2.66 ± 0.03 eV

reactant: S=C1CC(Cl)CCC=N1
product: C=C(Cl)CCCN=C=S
reaction energy: +0.20 ± 0.03 eV
barrier: 2.70 ± 0.03 eV

reactant: S=C1CC(Cl)CCC=N1
product: Cl.S=C1C=CCCC=N1
reaction energy: +0.82 ± 0.03 eV
barrier: 2.75 ± 0.03 eV